Computed reactions and their energies (electronic energies, gas phase; reactants and products apart; closed-shell steps only; machine-learned potential)

reactant: C=NC#CC1CO1
product: C=NC1=C=CCO1
reaction energy: +2 ± 1 kcal/mol

reactant: C=NC#CC1CO1
product: C1=C=NCOCC=1
reaction energy: +4 ± 1 kcal/mol

reactant: C=NC#CC1CO1
product: C=NC#CCC=O
reaction energy: -23 ± 1 kcal/mol

reactant: C=NC#CC1CO1
product: C=N[C]/C=C1\CO1
reaction energy: +12 ± 1 kcal/mol

reactant: C=NC#CC1CO1
product: CN=C=C=CC=O
reaction energy: -23 ± 1 kcal/mol

* * *

reactant: CC1(OF)CCPC1
product: CC1(F)CPCCO1
reaction energy: -76 ± 1 kcal/mol

reactant: CC1(OF)CCPC1
product: CC1(F)CCPCO1
reaction energy: -74 ± 1 kcal/mol

reactant: CC1(OF)CCPC1
product: C=CPCC(C)=O.F
reaction energy: -53 ± 1 kcal/mol

* * *

reactant: CCCN(N)CCl
product: CCCN(Cl)CN
reaction energy: +6 ± 1 kcal/mol

* * *

reactant: CCCOCC(C)N
product: C=CCOCCC.N
reaction energy: +18 ± 1 kcal/mol

reactant: CCCOCC(C)N
product: C/C=C\OCCC.N
reaction energy: +13 ± 1 kcal/mol

reactant: CCCOCC(C)N
product: C=C(C)N.CCCO
reaction energy: +10 ± 1 kcal/mol

reactant: CCCOCC(C)N
product: C.CCCOCC=N
reaction energy: +17 ± 1 kcal/mol

reactant: CCCOCC(C)N
product: CC(C)N.CCC=O
reaction energy: +3 ± 1 kcal/mol

reactant: CCCOCC(C)N
product: CCCOCCCN
reaction energy: +4 ± 1 kcal/mol

* * *

reactant: C=C[C@H](C)[C@H]1CCN=CN1
product: C[C@H]1[C@H](C)[C@@H]2N=CC[C@H]1N2
reaction energy: -9 ± 1 kcal/mol

reactant: C=C[C@H](C)[C@H]1CCN=CN1
product: C/C=C/C.C1=NC=NCC1
reaction energy: +24 ± 1 kcal/mol

reactant: C=C[C@H](C)[C@H]1CCN=CN1
product: C/C=C\C.C1=NC=NCC1
reaction energy: +25 ± 1 kcal/mol

reactant: C=C[C@H](C)[C@H]1CCN=CN1
product: C=CC(C)C=C.C=NC=N
reaction energy: +46 ± 1 kcal/mol

reactant: C=C[C@H](C)[C@H]1CCN=CN1
product: C[C@H]1[C@@H](C)N2C=NCC[C@H]12
reaction energy: +5 ± 1 kcal/mol

reactant: C=C[C@H](C)[C@H]1CCN=CN1
product: C=CC(C)/C=C/CNC=N
reaction energy: +16 ± 1 kcal/mol

reactant: C=C[C@H](C)[C@H]1CCN=CN1
product: C1=NC=NCC1.C=CCC
reaction energy: +27 ± 1 kcal/mol

* * *

reactant: CC(O)N(C)N
product: CC=O.CNN
reaction energy: +16 ± 1 kcal/mol

reactant: CC(O)N(C)N
product: C=NC(C)O.N
reaction energy: -8 ± 1 kcal/mol

reactant: CC(O)N(C)N
product: C=CO.CNN
reaction energy: +26 ± 1 kcal/mol

reactant: CC(O)N(C)N
product: CC(=O)N(C)N.[H][H]
reaction energy: +9 ± 1 kcal/mol

reactant: CC(O)N(C)N
product: C.CN(N)C=O
reaction energy: -3 ± 1 kcal/mol

* * *

reactant: NC(O)SNO
product: N.O=CSNO
reaction energy: +7 ± 1 kcal/mol

reactant: NC(O)SNO
product: N=CSNO.O
reaction energy: +11 ± 1 kcal/mol

reactant: NC(O)SNO
product: N=O.NC(O)S
reaction energy: +25 ± 2 kcal/mol

* * *

reactant: C/C(F)=C\Br.CC(=C=N)CBr
product: C[C@](F)(CBr)[C@@](C)(C#N)CBr
reaction energy: -46 ± 1 kcal/mol

reactant: C/C(F)=C\Br.CC(=C=N)CBr
product: C[C@H](F)[C@H](Br)[C@@](C)(C#N)CBr
reaction energy: -46 ± 1 kcal/mol

reactant: C/C(F)=C\Br.CC(=C=N)CBr
product: C=C(CBr)C(=N)C(C)(F)CBr
reaction energy: -34 ± 1 kcal/mol

reactant: C/C(F)=C\Br.CC(=C=N)CBr
product: C=C(F)[C@H](Br)[C@@](C)(C=N)CBr
reaction energy: -29 ± 1 kcal/mol

* * *

reactant: CN[C@](O)(F)[C@H](N)OC
product: CNC(=O)C(N)OC.F
reaction energy: -3 ± 1 kcal/mol

reactant: CN[C@](O)(F)[C@H](N)OC
product: CN.COC(N)C(=O)F
reaction energy: +14 ± 1 kcal/mol

reactant: CN[C@](O)(F)[C@H](N)OC
product: C/N=C(\O)C(N)OC.F
reaction energy: +15 ± 1 kcal/mol

reactant: CN[C@](O)(F)[C@H](N)OC
product: CNC(O)(F)C=N.CO
reaction energy: +20 ± 1 kcal/mol

reactant: CN[C@](O)(F)[C@H](N)OC
product: C/N=C(\F)C(N)OC.O
reaction energy: +18 ± 1 kcal/mol

reactant: CN[C@](O)(F)[C@H](N)OC
product: CN.CNC(O)(F)C=O
reaction energy: +16 ± 1 kcal/mol

* * *

reactant: CC1CCC(=O)N(C)C1
product: C=C(C)CC/C(O)=N/C
reaction energy: +29 ± 1 kcal/mol

reactant: CC1CCC(=O)N(C)C1
product: C/N=C/C(C)CCC=O
reaction energy: +32 ± 1 kcal/mol

* * *

reactant: O=CC1CP1CCl
product: O/C=C\C/P=C/Cl
reaction energy: +15 ± 1 kcal/mol

reactant: O=CC1CP1CCl
product: ClCP1CC=CO1
reaction energy: -17 ± 1 kcal/mol

reactant: O=CC1CP1CCl
product: O=C=CCPCCl
reaction energy: +7 ± 1 kcal/mol

reactant: O=CC1CP1CCl
product: ClCP1C=COC1
reaction energy: -1 ± 1 kcal/mol

reactant: O=CC1CP1CCl
product: O=CCC/P=C/Cl
reaction energy: +8 ± 1 kcal/mol

reactant: O=CC1CP1CCl
product: O/C=C1/CP1CCl
reaction energy: +17 ± 1 kcal/mol

* * *

reactant: OC#CN1CS1.OCC1C=NC1
product: O=C=C([C@H]1NC[C@@H]1CO)N1CS1
reaction energy: -56 ± 1 kcal/mol